Calculated reactions, lowest barriers found (gas phase, electronic energies; reactants and products apart; closed-shell steps only; from a machine-learned potential)

{
  "reactant": "C=C(O)OC(OC)OC",
  "reactions_kcal_mol": [
    {
      "product": "C=C(O)O.CO[C]OC",
      "reaction_energy": 42.1,
      "barrier": 42.4,
      "error": 0.4
    },
    {
      "product": "C=C=O.COC(O)OC",
      "reaction_energy": 10.5,
      "barrier": 46.2,
      "error": 0.4,
      "type": "loss of ketene"
    },
    {
      "product": "COC(OC)OC(C)=O",
      "reaction_energy": -25.3,
      "barrier": 49.4,
      "error": 0.4,
      "type": "[1,3] hydrogen shift"
    },
    {
      "product": "C=C(OC)OC(O)OC",
      "reaction_energy": 0.1,
      "barrier": 80.2,
      "error": 0.4
    },
    {
      "product": "C#CO.COC(O)OC",
      "reaction_energy": 44.1,
      "barrier": 91.3,
      "error": 0.4
    }
  ]
}
{
  "reactant": "C=CCCC(=S)NC",
  "reactions_kcal_mol": [
    {
      "product": "C=CCC/C(S)=N\\C",
      "reaction_energy": 15.0,
      "barrier": 39.3,
      "error": 0.6,
      "type": "[1,3] hydrogen shift"
    },
    {
      "product": "C/N=C1/CCC(C)S1",
      "reaction_energy": -12.1,
      "barrier": 53.4,
      "error": 0.6
    },
    {
      "product": "C/N=C1/CCCCS1",
      "reaction_energy": -7.3,
      "barrier": 56.5,
      "error": 0.6
    },
    {
      "product": "CC1CCC(=S)N1C",
      "reaction_energy": -19.1,
      "barrier": 65.7,
      "error": 0.6
    },
    {
      "product": "CNC1=CCCCS1",
      "reaction_energy": -2.1,
      "barrier": 68.5,
      "error": 0.6
    },
    {
      "product": "CNC1(S)C=CCC1",
      "reaction_energy": 5.7,
      "barrier": 70.1,
      "error": 0.6
    },
    {
      "product": "CN1CCCCC1=S",
      "reaction_energy": -14.8,
      "barrier": 77.9,
      "error": 0.6
    },
    {
      "product": "C=CCC.CN=C=S",
      "reaction_energy": 17.1,
      "barrier": 89.4,
      "error": 0.6
    }
  ]
}
{
  "reactant": "COC(C)C/C(C)=C/N",
  "reactions_kcal_mol": [
    {
      "product": "CO[C@@H](C)C[C@@H](C)C=N",
      "reaction_energy": -1.2,
      "barrier": 68.9,
      "error": 0.6,
      "type": "[1,3] hydrogen shift"
    },
    {
      "product": "C/C=C\\C(C)=C\\N.CO",
      "reaction_energy": 16.0,
      "barrier": 69.6,
      "error": 0.6,
      "type": "loss of methanol"
    },
    {
      "product": "C=CC/C(C)=C/N.CO",
      "reaction_energy": 19.1,
      "barrier": 71.1,
      "error": 0.6,
      "type": "loss of methanol"
    },
    {
      "product": "CO[C@@H](C)C[C@H](C)C=N",
      "reaction_energy": 0.6,
      "barrier": 73.3,
      "error": 0.6,
      "type": "[1,3] hydrogen shift"
    },
    {
      "product": "C[C@@H]1C[C@H](C)OC[C@H]1N",
      "reaction_energy": -20.7,
      "barrier": 99.5,
      "error": 2.1
    }
  ]
}
{
  "reactant": "CN[SiH2]CF.NC1=C[C@@H]2O[C@H]12",
  "reactions_kcal_mol": [
    {
      "product": "CN([SiH2]CF)[C@]1(N)C[C@@H]2O[C@@H]21",
      "reaction_energy": -35.0,
      "barrier": 39.7,
      "error": 0.8,
      "type": "addition"
    }
  ]
}
{
  "reactant": "CCO[SiH2]NC(=O)N=C=O",
  "reactions_kcal_mol": [
    {
      "product": "CCO[SiH2]OC(=N)N=C=O",
      "reaction_energy": 4.5,
      "barrier": 16.9,
      "error": 0.7,
      "type": "[1,3] shift of a group"
    },
    {
      "product": "CCO[SiH2]N=C=O.N#CO",
      "reaction_energy": 30.5,
      "barrier": 48.7,
      "error": 0.7
    },
    {
      "product": "CCO[SiH2]N=C=O.N=C=O",
      "reaction_energy": 5.9,
      "barrier": 49.1,
      "error": 0.7,
      "type": "loss of isocyanic acid"
    },
    {
      "product": "CCO[SiH2]/N=C(/O)N=C=O",
      "reaction_energy": 16.0,
      "barrier": 49.4,
      "error": 0.7,
      "type": "[1,3] hydrogen shift"
    },
    {
      "product": "CC=O.O=C=NC(=O)N[SiH3]",
      "reaction_energy": 44.7,
      "barrier": 75.5,
      "error": 0.7,
      "type": "loss of acetaldehyde"
    }
  ]
}
{
  "reactant": "NC(=C=O)OCC=S",
  "reactions_kcal_mol": [
    {
      "product": "C=CSC(=O)C(N)=O",
      "reaction_energy": -60.3,
      "barrier": 9.0,
      "error": 0.6,
      "type": "[3,3] sigmatropic shift"
    },
    {
      "product": "NC(=C=[OH+])O/C=C/[S-]",
      "reaction_energy": 47.5,
      "barrier": 51.1,
      "error": 2.1,
      "type": "[1,5] hydrogen shift"
    },
    {
      "product": "NC(=C=O)O/C=C/S",
      "reaction_energy": -1.7,
      "barrier": 58.0,
      "error": 0.6,
      "type": "[1,3] hydrogen shift"
    }
  ]
}